Calculated reactions (electronic energies, gas phase; relative to the pair in contact; closed-shell steps only; ±0.8 kcal/mol)

{
 "reactant": "NCC1=CC(=O)NC1=O.[Cl-]",
 "reactions_kcal_mol": [
  {
   "product": "NC1(CCl)C=C([O-])NC1=O",
   "barrier": 48.5
  },
  {
   "product": "Cl.NCC1=CC([O-])=NC1=O",
   "barrier": 87.5
  },
  {
   "product": "N=C(O)C#CCN.[C-]#[O+].[Cl-]",
   "barrier": 89.5,
   "type": "loss of carbon monoxide"
  }
 ]
}

{
 "reactant": "CC(C)(C)C1=CC(=O)NC1=O.[Cl-]",
 "reactions_kcal_mol": [
  {
   "product": "C=C(C)C.O=C1C=CC(=O)N1.[Cl-]",
   "barrier": 83.6
  }
 ]
}

{
 "reactant": "CSC1=CC(=O)NC1=O.O=P([O-])(O)O",
 "reactions_kcal_mol": [
  {
   "product": "CSC1=C([O-])NC(=O)C1OP(=O)(O)O",
   "barrier": 20.5,
   "type": "addition"
  },
  {
   "product": "CS/C(=C/C(=O)OP(=O)([O-])O)C(=N)O",
   "barrier": 37.7
  }
 ]
}

{
 "reactant": "O=C1C=CC(=O)N1.O=P([O-])(O)O",
 "reactions_kcal_mol": [
  {
   "product": "O=C1C=CC([O-])=N1.O=P(O)(O)O",
   "barrier": 0.7,
   "type": "hydrogen transfer between molecules"
  },
  {
   "product": "O=C1CC(OP(=O)([O-])O)C(=O)N1",
   "barrier": 59.0,
   "type": "addition"
  }
 ]
}